Loss of methylamine: 4 computed examples (electronic energies, gas phase; products apart; closed-shell steps only; ±0.6 kcal/mol)

reaction energy in kcal/mol
CCC(C)(F)C(O)(O)NC | CCC(C)(F)C(=O)O.CN | 0.8
COC(C)(N)C(C)(C)F | CC(=O)C(C)(C)F.CN | 6.4
CC[C@@](S)(NC)[C@@H](C)Cl | C/C=C(\S)C(C)Cl.CN | 17.4
C=C(C)/C(Cl)=C(\O)CN | C=C(C)C(Cl)=C=O.CN | 26.7